Easiest reactions found, calculated (gas phase, electronic energies; products apart; closed-shell steps only)

Reactant: O=C(N=S)N1[C@H]2C[C@H]21
Product: O=C=NSC1CC=N1
Reaction energy: -57.5 ± 2.1 kcal/mol
Barrier: 14.7 ± 2.1 kcal/mol

Reactant: O=C(N=S)N1[C@H]2C[C@H]21
Product: C=C/C=N\C(=O)N=S
Reaction energy: -40.8 ± 2.1 kcal/mol
Barrier: 31.2 ± 2.1 kcal/mol

Reactant: CC(C)[C@H](O)[C@@H](C)S
Product: C=CC(O)C(C)C.S
Reaction energy: 21.5 ± 0.6 kcal/mol
Barrier: 63.6 ± 0.6 kcal/mol

Reactant: CC(C)[C@H](O)[C@@H](C)S
Product: CC(C)=CC(C)S.O
Reaction energy: 11.0 ± 0.6 kcal/mol
Barrier: 69.9 ± 0.6 kcal/mol

Reactant: CC(C)[C@H](O)[C@@H](C)S
Product: C/C=C(\O)C(C)C.S
Reaction energy: 15.7 ± 0.6 kcal/mol
Barrier: 71.4 ± 0.6 kcal/mol

Reactant: CC(C)[C@H](O)[C@@H](C)S
Product: CC(S)C=O.CCC
Reaction energy: 13.7 ± 0.6 kcal/mol
Barrier: 87.9 ± 0.6 kcal/mol

Reactant: CC(C)[C@H](O)[C@@H](C)S
Product: C.CC(C)C(O)C=S
Reaction energy: 17.6 ± 0.6 kcal/mol
Barrier: 88.7 ± 2.1 kcal/mol